Loss of isocyanic acid, calculated barrier and reaction energy (gas phase, electronic energies; products apart; closed-shell steps only; machine-learned potential, ±0.8 kcal/mol)

barrier, reaction energy in kcal/mol
CC(=O)c1ccc(C(N)=O)cc1 | CC(=O)c1ccccc1.N=C=O | 82 | 17
CSC(C)(CN)C(N)=O | CSC(C)CN.N=C=O | 83 | 20
NC(=O)c1ccc(CO)cc1 | N=C=O.OCc1ccccc1 | 81 | 18
NC(=O)c1ccc([SiH3])cc1 | N=C=O.[SiH3]c1ccccc1 | 81 | 17
CC=C=C(CC)C(N)=O | CC=C=CCC.N=C=O | 93 | 21
C=C=NC(C)(CCC)C(=N)O | C=C=NC(C)CCC.N=C=O | 90 | 5